Computed reactions and barriers (gas phase, no zero-point energy; products apart)

N[C:1]1([NH2:2])CCS/[C:3]1=[N:4]/[OH:5] → N[C:1](CCS[C:3]#[N:4])=[NH:2].[OH2:5] (loss of water): broken C1–C3, N2–H6, N4–O5; formed O5–H6; barrier 41.0 ± 0.7 kcal/mol   energy change -21.5 ± 0.6 kcal/mol

O/N=C1/SCC[C:2]1([NH2:1])[NH2:3] → O/N=C1/SCC[C:2]1=[NH:3].[NH3:1] (loss of ammonia): broken N1–C2, N3–H4; formed N1–H4; barrier 58.8 ± 0.6 kcal/mol   energy change 14.7 ± 0.6 kcal/mol

N[C:2]1([NH2:1])/C(=N\O)SC[CH2:3]1 → N[C:2]1=[CH:3]CS/C1=N/O.[NH3:1] (loss of ammonia): broken N1–C2, C3–H4; formed N1–H4; barrier 70.8 ± 0.6 kcal/mol   energy change 12.9 ± 0.6 kcal/mol

NC1(N)/C(=N\O)[S:3][CH2:2][CH2:1]1 → NC(N)(/C(=N\O)[SH:3])[CH:1]=[CH2:2] (rearrangement): broken C1–H4, C2–S3; formed S3–H4; barrier 77.3 ± 2.1 kcal/mol   energy change 24.3 ± 0.6 kcal/mol